Calculated start, saddle point and product (electronic energies, gas phase; ±0.03 eV)

OCCC(Cl)Oc1ccccc1 → Cl.OC/C=C/Oc1ccccc1 (loss of hydrogen chloride)

Reactant (Å):
C -1.40 -0.97 3.24
C -0.31 -0.25 2.46
C -0.32 -0.51 0.98
Cl -0.12 -2.29 0.64
O -1.03 -2.27 3.68
O 0.71 0.21 0.41
C 0.67 0.48 -0.94
C 1.63 1.39 -1.38
C 1.67 1.74 -2.72
C 0.77 1.19 -3.63
C -0.17 0.28 -3.18
C -0.22 -0.09 -1.83
H -1.62 -0.41 4.15
H -2.33 -1.01 2.65
H 0.67 -0.50 2.87
H -0.45 0.83 2.57
H -1.28 -0.26 0.52
H -0.81 -2.79 2.90
H 2.32 1.81 -0.66
H 2.41 2.46 -3.06
H 0.81 1.47 -4.67
H -0.87 -0.17 -3.87
H -0.94 -0.83 -1.51

Transition state (Å), 1.76 eV above it:
C -1.20 -1.07 3.19
C -0.19 -0.11 2.53
C -0.24 -0.07 1.12
Cl 1.64 -2.38 1.76
O -1.38 -2.22 2.40
O 0.18 0.95 0.47
C 0.26 0.88 -0.95
C 1.37 1.48 -1.51
C 1.47 1.48 -2.90
C 0.48 0.89 -3.68
C -0.62 0.30 -3.07
C -0.75 0.30 -1.69
H -0.82 -1.31 4.18
H -2.17 -0.59 3.29
H 0.78 -0.75 2.51
H -0.03 0.85 3.01
H -0.53 -0.96 0.57
H -0.50 -2.62 2.27
H 2.12 1.92 -0.88
H 2.33 1.94 -3.37
H 0.57 0.89 -4.75
H -1.40 -0.15 -3.68
H -1.62 -0.13 -1.21

Product (Å), at 0.71 eV:
C -1.32 -1.14 3.06
C -0.60 -0.05 2.31
C -0.20 -0.19 1.05
Cl 1.97 -2.40 2.89
O -1.44 -2.34 2.33
O 0.52 0.79 0.43
C 0.41 0.87 -0.94
C 1.49 1.44 -1.61
C 1.45 1.58 -2.99
C 0.33 1.13 -3.70
C -0.74 0.57 -3.02
C -0.71 0.44 -1.64
H -0.82 -1.32 4.02
H -2.33 -0.81 3.29
H 1.41 -1.33 2.44
H -0.42 0.88 2.83
H -0.38 -1.09 0.47
H -0.61 -2.82 2.40
H 2.35 1.77 -1.04
H 2.28 2.02 -3.51
H 0.30 1.24 -4.78
H -1.61 0.24 -3.57
H -1.56 0.03 -1.11

Bond lengths, start to saddle to product (Å; atoms in order): C2–H15 1.09, 1.17, 2.38; C3–Cl4 1.83, 3.05, 3.61; Cl4–H15 2.97, 1.99, 1.29


C=C(CC([O-])CF)C(=O)O → [O-]/C(O)=C1/COC(CF)C1 (ring closure (ring of 5))

Reactant (Å):
C -0.84 -0.00 -1.78
C -1.03 -0.12 -0.46
C 0.04 0.13 0.57
C 1.47 0.16 -0.04
O 1.65 1.13 -0.95
C -2.37 -0.49 0.06
O -2.68 -0.52 1.23
O -3.29 -0.80 -0.89
C 2.41 0.26 1.15
F 3.74 0.04 0.78
H -1.64 -0.20 -2.47
H 0.14 0.35 -2.10
H -0.15 1.10 1.04
H -0.05 -0.63 1.35
H 1.63 -0.88 -0.44
H -4.08 -1.01 -0.38
H 2.19 -0.49 1.92
H 2.36 1.27 1.57

Transition state (Å), 0.35 eV above it:
C -0.60 -0.48 -1.65
C -1.00 -0.60 -0.35
C 0.12 -0.77 0.62
C 1.37 -0.02 -0.06
O 1.02 0.80 -1.07
C -2.24 -0.04 0.10
O -2.60 0.15 1.26
O -3.14 0.25 -0.91
C 2.08 0.69 1.08
F 3.34 1.15 0.70
H -1.26 -0.04 -2.39
H 0.25 -1.03 -2.03
H -0.16 -0.31 1.57
H 0.40 -1.80 0.81
H 2.07 -0.83 -0.39
H -3.89 0.62 -0.42
H 2.24 0.02 1.93
H 1.49 1.56 1.38

Product (Å), at -0.44 eV:
C -0.32 -0.20 -1.55
C -0.98 -0.59 -0.27
C 0.12 -0.81 0.73
C 1.35 -0.20 0.02
O 0.90 0.47 -1.15
C -2.23 -0.20 0.13
O -2.74 -0.22 1.27
O -3.07 0.27 -0.91
C 2.05 0.78 0.92
F 3.23 1.27 0.36
H -0.91 0.49 -2.15
H -0.02 -1.05 -2.18
H -0.11 -0.29 1.67
H 0.33 -1.85 0.98
H 2.06 -0.99 -0.27
H -3.87 0.49 -0.41
H 2.32 0.30 1.86
H 1.39 1.63 1.11

Bond lengths, start to saddle to product (Å; atoms in order): C1–O5 2.86, 2.14, 1.46